Lowest calculated barriers found (electronic energies, gas phase; reactants and products apart; closed-shell steps only)

C[C@@H]1CN=C([C@H](C)N)OC1

| product | reaction energy (kcal/mol) | barrier (kcal/mol) | kind |
|---|---|---|---|
| C=CC.C=NC(=O)C(C)N | 32.7 ± 0.7 | 52.9 ± 0.7 | retro-[4+2] cycloaddition |
| C=CC1=NCC(C)CO1.N | 16.0 ± 0.7 | 76.6 ± 0.7 | loss of ammonia |
| CC=N.[C-]#[N+]CC(C)CO | 42.2 ± 0.7 | 78.0 ± 0.7 |  |
| C=C(C)C/N=C(\O)C(C)N | 12.1 ± 0.7 | 80.7 ± 0.7 |  |


CO[C@H]1[C@H]2CN[C@@H]1N2N

| product | reaction energy (kcal/mol) | barrier (kcal/mol) | kind |
|---|---|---|---|
| CO[C@@H]1C=NC[C@H]1NN | -13.7 ± 0.6 | 55.7 ± 2.1 |  |


NN1[C@@H](Cl)C2=CC=N[C@]21Cl

| product | reaction energy (kcal/mol) | barrier (kcal/mol) | kind |
|---|---|---|---|
| [NH2+]=NC1(Cl)[N-]C=C/C1=C\Cl | 5.2 ± 2.1 | 22.6 ± 2.1 | ring opening |


O=CC1NCS1.SC1=CCO1

| product | reaction energy (kcal/mol) | barrier (kcal/mol) | kind |
|---|---|---|---|
| O[C@H]([C@@H]1COC1=S)[C@H]1NCS1 | -38.9 ± 0.8 | 11.7 ± 0.8 | addition |
| O[C@@H](SC1=CCO1)[C@@H]1NCS1 | -16.4 ± 0.8 | 28.4 ± 0.8 | addition |
| S=C1OC[C@@H]1OC[C@@H]1NCS1 | -25.9 ± 0.8 | 34.7 ± 0.8 | addition |
| S[C@@]1(OC[C@H]2NCS2)C=CO1 | -8.3 ± 0.8 | 45.6 ± 0.8 | addition |